Calculated relative energies of isomers, kcal/mol (gas phase, no zero-point energy; best shapes found)

| isomer | energy |
|---|---|
| CC[C@](C)(Cl)C[C@@](N)(O)F | 0.0 |
| CC(C)(CCl)CC(N)(O)F | 2.6 ± 0.7 |
| CC[C@H](C)[C@H](Cl)[C@@](N)(O)F | 4.4 ± 0.7 |

| isomer | energy |
|---|---|
| NC[C@H]1OC=C2SCCO[C@@H]21 | 0.0 |
| NC/C=C1/OCCSC1C=O | 6.1 ± 0.8 |
| N/C=C/C(=C/C=O)OCCS | 8.8 ± 0.8 |
| NCC=C=C(C=O)SCCO | 26.1 ± 0.8 |
| NCC#CC(C=O)SCCO | 32.5 ± 0.8 |

| isomer | energy |
|---|---|
| CCC(F)C(=O)CN | 0.0 |
| CC/C(F)=C(\O)CN | 8.9 ± 0.6 |
| CCC(F)/C(O)=C\N | 9.0 ± 0.6 |

| isomer | energy |
|---|---|
| C=CP(C)/C(C)=N/O | 0.0 |
| CC1=[N+]([O-])C(C)P1C | 0.2 ± 0.6 |
| C=PC(C)/C(C)=N/O | 3.0 ± 0.6 |
| C/C=C(/C)P(C)#[N+][O-] | 12.3 ± 2.1 |
| C[C@H]1P(C)[C@@]1(C)N=O | 13.0 ± 0.6 |
| C=CC(C)(N=O)PC | 19.4 ± 0.6 |

| isomer | energy |
|---|---|
| C=C1C(=C)[C@H]2C[C@@H]1CBS2 | 0.0 |
| C=C1[C@H]2CBC[C@]1(C=S)C2 | 45.8 ± 0.7 |
| C=C1C=CC1(C=S)CBC | 67.0 ± 0.7 |

| isomer | energy |
|---|---|
| C[C@@H]1[C@H](O)[C@H]2C[C@@H]1C2=O | 0.0 |
| C=C[C@H](O)[C@H]1CCC1=O | 8.1 ± 0.4 |
| C=CC(O)CCC=C=O | 11.3 ± 0.4 |
| O[C@H]1CCOC2=CC[C@@H]21 | 15.4 ± 0.4 |
| C=C/C(O)=C\C(O)C=C | 16.7 ± 0.4 |
| C=C[C@H](O)[C@H]1CC=C1O | 22.3 ± 0.4 |
| C[C@@H]1OC2=CC[C@@H]2[C@H]1O | 25.8 ± 0.4 |